Calculated reaction energies (gas phase, no zero-point energy; reactants and products apart)

{
 "reactant": "C[C@@H](CC(=C=S)[C@@H](C)N)SP",
 "reactions_kj_mol": [
  {
   "product": "C[C@@H](C[C@]1(C=S)C[C@H]1N)SP",
   "reaction_energy": 12,
   "error": 3
  },
  {
   "product": "C[C@@H](C[C@@]1(C=S)N[C@@H]1C)SP",
   "reaction_energy": 35,
   "error": 3
  },
  {
   "product": "C/C=C/C(=C=S)C(C)N.PS",
   "reaction_energy": 84,
   "error": 3
  }
 ]
}

{
 "reactant": "PSN1CCCCO1",
 "reactions_kj_mol": [
  {
   "product": "C1CCONC1.P=S",
   "reaction_energy": 41,
   "error": 3
  },
  {
   "product": "O=CCCCNSP",
   "reaction_energy": -115,
   "error": 2
  },
  {
   "product": "POCCCCN=S",
   "reaction_energy": -10,
   "error": 9
  },
  {
   "product": "OCCC/C=N\\SP",
   "reaction_energy": -99,
   "error": 2
  },
  {
   "product": "C=CCCN(O)SP",
   "reaction_energy": 59,
   "error": 2
  }
 ]
}

{
 "reactant": "C=C=CNC=N.O=N[C@@H]1O[C@H]1Cl",
 "reactions_kj_mol": [
  {
   "product": "C=C(/C=N\\C=N)ON[C@@H]1O[C@H]1Cl",
   "reaction_energy": -130,
   "error": 4,
   "type": "addition"
  }
 ]
}

{
 "reactant": "FCCOC#CCl",
 "reactions_kj_mol": [
  {
   "product": "C=CF.O=C=CCl",
   "reaction_energy": -71,
   "error": 2
  },
  {
   "product": "FC/C=[O+]/[C-]=C/Cl",
   "reaction_energy": 132,
   "error": 2,
   "type": "[1,4] hydrogen shift"
  },
  {
   "product": "C=COC#CCl.F",
   "reaction_energy": 43,
   "error": 2,
   "type": "loss of hydrogen fluoride"
  }
 ]
}

{
 "reactant": "C=C=NC(C)(Cl)OC",
 "reactions_kj_mol": [
  {
   "product": "C=C(Cl)/N=C(\\C)OC",
   "reaction_energy": -66,
   "error": 2,
   "type": "[1,3] shift of a group"
  },
  {
   "product": "C=C=NC(=C)OC.Cl",
   "reaction_energy": 81,
   "error": 2,
   "type": "loss of hydrogen chloride"
  },
  {
   "product": "C#C/N=C(\\C)OC.Cl",
   "reaction_energy": 69,
   "error": 2,
   "type": "loss of hydrogen chloride"
  },
  {
   "product": "C=C(Cl)OC.CC#N",
   "reaction_energy": -10,
   "error": 2
  },
  {
   "product": "C=C/N=C(/C)Cl.C=O",
   "reaction_energy": 13,
   "error": 2,
   "type": "loss of formaldehyde"
  }
 ]
}

{
 "reactant": "N#C[C@@H]1C[C@H]1F.NN=C=C1CC1",
 "reactions_kj_mol": [
  {
   "product": "N/N=C(\\N=C=C1CC1F)C1CC1",
   "reaction_energy": -61,
   "error": 4,
   "type": "addition"
  }
 ]
}